Computed reactions and their energies (gas phase, no zero-point energy; relative to separate molecules)

reactant: C1=CCC=C1.CSC(=O)CCC(C)=O
product: CSC(=O)[C@H](CC(C)=O)[C@@H]1C=CCC1
reaction energy: -19 ± 1 kcal/mol


reactant: C1=CCC=C1.C=C(C)CC(=O)SC
product: CSC(=O)C[C@]1(C)C[C@H]2C=C[C@@H]1C2
reaction energy: -25 ± 1 kcal/mol

reactant: C1=CCC=C1.C=C(C)CC(=O)SC
product: CSC(=O)CC(C)CC1C=CC=C1
reaction energy: -22 ± 1 kcal/mol


reactant: C1=CCC=C1.CSC(=O)CCF
product: CS[C@]1(CCF)O[C@H]2C=C[C@@H]1C2
reaction energy: 1 ± 1 kcal/mol

reactant: C1=CCC=C1.CSC(=O)CCF
product: CSC(=O)C[C@H](F)[C@@H]1C=CCC1
reaction energy: -22 ± 1 kcal/mol

reactant: C1=CCC=C1.CSC(=O)CCF
product: CSC(=O)C[C@H](F)[C@H]1C=CCC1
reaction energy: -23 ± 1 kcal/mol


reactant: C#CCC(=O)SC.C1=CCC=C1
product: C=C(CC(=O)SC)C1C=CC=C1
reaction energy: -39 ± 1 kcal/mol

reactant: C#CCC(=O)SC.C1=CCC=C1
product: C#CCC(O)(SC)C1C=CC=C1
reaction energy: -6 ± 1 kcal/mol

reactant: C#CCC(=O)SC.C1=CCC=C1
product: C#CC[C@](O)(SC)[C@@H]1C=C=CC1
reaction energy: 60 ± 2 kcal/mol

reactant: C#CCC(=O)SC.C1=CCC=C1
product: C#CC[C@H](O[C@H]1C=C=CC1)SC
reaction energy: 71 ± 2 kcal/mol


reactant: C1=CCC=C1.CSC(=O)COC(C)=O
product: CSC(O)(COC(C)=O)C1C=CC=C1
reaction energy: -5 ± 1 kcal/mol

reactant: C1=CCC=C1.CSC(=O)COC(C)=O
product: CSC(=O)[C@H](OC(C)=O)[C@@H]1C=CCC1
reaction energy: -22 ± 1 kcal/mol

reactant: C1=CCC=C1.CSC(=O)COC(C)=O
product: CC(=O)OCC(=O)SCC1C=CCC1
reaction energy: -19 ± 1 kcal/mol

reactant: C1=CCC=C1.CSC(=O)COC(C)=O
product: CSC(=O)COC(=O)CC1C=CCC1
reaction energy: -18 ± 1 kcal/mol


reactant: C1=CCC=C1.CSC(=O)CC(C)=O
product: CSC(=O)CC(C)(O)C1C=CC=C1
reaction energy: -11 ± 1 kcal/mol

reactant: C1=CCC=C1.CSC(=O)CC(C)=O
product: CSC(=O)[C@H](C(C)=O)[C@H]1C=CCC1
reaction energy: -20 ± 1 kcal/mol

reactant: C1=CCC=C1.CSC(=O)CC(C)=O
product: CC(=O)CC(=O)SCC1C=CCC1
reaction energy: -19 ± 1 kcal/mol

reactant: C1=CCC=C1.CSC(=O)CC(C)=O
product: CSC(=O)CC(=O)CC1C=CCC1
reaction energy: -18 ± 1 kcal/mol

reactant: C1=CCC=C1.CSC(=O)CC(C)=O
product: CSC(CC(C)=O)OC1C=CC=C1
reaction energy: 9 ± 1 kcal/mol